Lowest calculated barriers found (electronic energies, gas phase; products apart, ions in contact; closed-shell steps only)

C=C(CCN)N=C=C(C)CC

| product | barrier (kcal/mol) | reaction energy (kcal/mol) | kind |
|---|---|---|---|
| CC/C(C)=C1/CC(CCN)=N1 | 36 ± 1 | -7 ± 1 | ring closure (ring of 4) |
| C=C(C)N=C=C(C)CC.C=N | 49 ± 1 | +20 ± 1 |  |
| C/C=C(/C)[C]/N=C(\C)CCN | 57 ± 1 | +16 ± 1 | [1,6] hydrogen shift |

* * *

CC(C)C(=N)C(F)CBr

| product | barrier (kcal/mol) | reaction energy (kcal/mol) | kind |
|---|---|---|---|
| CC(C)/C(N)=C(\F)CBr | 62 ± 1 | +3 ± 1 | [1,3] hydrogen shift |
| Br.C=C(F)C(=N)C(C)C | 64 ± 1 | +17 ± 1 | loss of hydrogen bromide |
| CC(C)C(=N)/C=C/Br.F | 64 ± 1 | +13 ± 1 | loss of hydrogen fluoride |
| CC(C)C(=N)C(C)(F)Br | 69 ± 1 | -3 ± 1 |  |
| CC(C)=C(N)C(F)CBr | 79 ± 1 | +2 ± 1 |  |
| CC(C)C#N.FCCBr | 101 ± 1 | +7 ± 1 |  |
| CCC.N#CC(F)CBr | 103 ± 1 | +15 ± 1 |  |

* * *

CCN(CF)C(C)(O)F

| product | barrier (kcal/mol) | reaction energy (kcal/mol) | kind |
|---|---|---|---|
| CCN(CF)C(C)=O.F | 24 ± 1 | -3 ± 1 | loss of hydrogen fluoride |
| CC(=O)F.CCNCF | 39 ± 1 | +5 ± 1 |  |
| C.CCN(CF)C(=O)F | 80 ± 1 | -4 ± 1 | loss of methane |
| C=C.CC(O)(F)NCF | 82 ± 1 | +21 ± 1 | loss of ethylene |
| CC/N=C(/C)O.FCF | 90 ± 1 | +17 ± 1 |  |

* * *

C=CC(=C)N(C)C(C)CC

| product | barrier (kcal/mol) | reaction energy (kcal/mol) | kind |
|---|---|---|---|
| CCC(C)N(C)C1=CCC1 | 44 ± 1 | +6 ± 1 | ring closure (ring of 4) |
| C/C=C/C.C=C/C(C)=N\C | 60 ± 1 | +13 ± 1 |  |
| C/C=C1/C[C@H](C)[C@@H](C)N1C | 67 ± 2 | -20 ± 1 |  |
| C=C1[C@H](C)C[C@@H](CC)N1C | 76 ± 2 | -22 ± 1 |  |

* * *

CC#COC(C)CO

| product | barrier (kcal/mol) | reaction energy (kcal/mol) | kind |
|---|---|---|---|
| C=CCO.CC=C=O | 33 ± 1 | -7 ± 1 |  |
| C/C=C\O.CC=C=O | 37 ± 1 | -13 ± 1 |  |
| C/C=C1/OCC(C)O1 | 59 ± 1 | -37 ± 1 |  |
| C[C@H]1[C]O[C@@H](C)CO1 | 63 ± 1 | +14 ± 1 |  |
| C[C@H]1CO[C@H](C)[C]O1 | 64 ± 1 | +13 ± 1 |  |

* * *

O=C1NC[C@H](O)[SiH2][C@@H]1O

| product | barrier (kcal/mol) | reaction energy (kcal/mol) | kind |
|---|---|---|---|
| OC1=NC[C@H](O)[SiH2][C@@H]1O | 48 ± 1 | +16 ± 1 | [1,3] hydrogen shift |
| NC[C@@H]1OC(=O)[C@@H](O)[SiH2]1 | 55 ± 1 | +7 ± 1 |  |
| OC1=[NH+]C[C@H](O)[SiH-][C@@H]1O | 58 ± 1 | +39 ± 1 |  |
| O[C@H]1[SiH2][C@@H]2CN[C@@]1(O)O2 | 59 ± 1 | +15 ± 1 |  |
| O=C1NC[C@H](O)[C@@H]1[SiH2]O | 66 ± 1 | -45 ± 1 |  |
| O=C1NCC([SiH2]CO)O1 | 92 ± 1 | 0 ± 1 |  |
| O=C=NCC(O)[SiH2]CO | 101 ± 1 | +16 ± 1 |  |
| O=CNCC(O)[SiH2]C=O | 101 ± 1 | +20 ± 1 |  |

* * *

CC[C@H](O)O[C@H](O)[C@@H](O)Cl

| product | barrier (kcal/mol) | reaction energy (kcal/mol) | kind |
|---|---|---|---|
| CC[C@H](O)O[C@H](O)C=O.Cl | 44 ± 1 | +13 ± 1 | loss of hydrogen chloride |
| CCC(O)O/C(O)=C/O.Cl | 48 ± 1 | +22 ± 1 | loss of hydrogen chloride |
| CCC=O.OC(O)C(O)Cl | 52 ± 1 | +11 ± 1 |  |
| CCC(O)O.O=CC(O)Cl | 53 ± 1 | +15 ± 1 |  |
| CCC(O)O.O/C=C(\O)Cl | 81 ± 1 | +24 ± 1 |  |

* * *

CC(N)(S)OC1CCC1

| product | barrier (kcal/mol) | reaction energy (kcal/mol) | kind |
|---|---|---|---|
| CC([NH3+])([S-])OC1CCC1 | 31 ± 1 | +19 ± 1 | [1,3] hydrogen shift |
| CC(N)=S.OC1CCC1 | 36 ± 1 | +1 ± 1 |  |
| CC(=N)S.OC1CCC1 | 53 ± 1 | +12 ± 1 |  |

* * *

CONC(C)CO

| product | barrier (kcal/mol) | reaction energy (kcal/mol) | kind |
|---|---|---|---|
| C=O.CC(N)CO | 62 ± 2 | -22 ± 1 | loss of formaldehyde |
| CC(=N)CO.CO | 62 ± 1 | -24 ± 1 | loss of methanol |
| C=C(C)NOC.O | 76 ± 1 | +10 ± 1 | loss of water |
| C=CCO.CON | 77 ± 1 | +26 ± 1 |  |
| CONCC(C)O | 96 ± 1 | -2 ± 1 |  |

* * *

S=C=C(Br)C1=CCO1

| product | barrier (kcal/mol) | reaction energy (kcal/mol) | kind |
|---|---|---|---|
| C=CC(=O)C(Br)=C=S | 26 ± 1 | -28 ± 1 | ring opening |
| S=C1C(Br)=C2OCC12 | 36 ± 1 | +24 ± 1 | ring closure (ring of 4) |
| SC1=C(Br)C12C=CO2 | 57 ± 1 | +24 ± 1 |  |
| S=C1OCC=C=C1Br | 65 ± 1 | +5 ± 1 | [1,3] shift of a group |

* * *

CC(=O)C(C)C(C)(C)NO

| product | barrier (kcal/mol) | reaction energy (kcal/mol) | kind |
|---|---|---|---|
| C[C@H]1C(C)(C)NO[C@]1(C)O | 38 ± 1 | -5 ± 1 |  |
| CC(=O)C(C)C(C)(C)[NH2+][O-] | 51 ± 1 | +18 ± 1 | [1,2] hydrogen shift |
| CC(=O)C(C)O.CC(C)=N | 68 ± 2 | -20 ± 1 |  |
| C.CC1C(=O)N(O)C1(C)C | 85 ± 1 | +9 ± 1 | loss of methane |

* * *

COc1ccc(C/N=C(/[O-])F)cc1

| product | barrier (kcal/mol) | reaction energy (kcal/mol) | kind |
|---|---|---|---|
| COc1ccc(CF)cc1.N#C[O-] | 69 ± 1 | -1 ± 1 |  |